Computed reactions, easiest found (gas phase, electronic energies; products apart; closed-shell steps only; machine-learned potential)

Reactant: c1cc(C2CCC2)[nH]n1
Product: c1cc(C2CCC2)n[nH]1
Barrier: 49.7 ± 0.6 kcal/mol
Reaction energy: -0.3 ± 0.6 kcal/mol

Reactant: c1cc(C2CCC2)[nH]n1
Product: N=C=CC(=N)C1CCC1
Barrier: 90.5 ± 0.6 kcal/mol
Reaction energy: 24.8 ± 0.6 kcal/mol

Reactant: c1cc(C2CCC2)[nH]n1
Product: C1=CC(=C2CCC2)[NH2+][N-]1
Barrier: 104.0 ± 0.6 kcal/mol
Reaction energy: 59.1 ± 0.6 kcal/mol


Reactant: O=[N+]([O-])c1ccn[nH]1
Product: [O-]/[N+](O)=C1\C=CN=N1
Barrier: 33.1 ± 0.6 kcal/mol
Reaction energy: 26.4 ± 0.6 kcal/mol

Reactant: O=[N+]([O-])c1ccn[nH]1
Product: O=NOc1ccn[nH]1
Barrier: 68.1 ± 0.6 kcal/mol
Reaction energy: 0.6 ± 0.6 kcal/mol

Reactant: O=[N+]([O-])c1ccn[nH]1
Product: N=N/C=C\C(=O)N=O
Barrier: 111.8 ± 0.6 kcal/mol
Reaction energy: 34.5 ± 2.1 kcal/mol


Reactant: C=CCc1cc(C(N)=O)n[nH]1
Product: C=CCc1cc(C(=N)O)n[nH]1
Barrier: 51.5 ± 0.8 kcal/mol
Reaction energy: 12.9 ± 0.8 kcal/mol

Reactant: C=CCc1cc(C(N)=O)n[nH]1
Product: C[C@H]1C[C@]12C=C(C(N)=O)N=N2
Barrier: 60.1 ± 0.8 kcal/mol
Reaction energy: 27.6 ± 0.8 kcal/mol

Reactant: C=CCc1cc(C(N)=O)n[nH]1
Product: NC(=O)c1cc2n(n1)CCC2
Barrier: 81.4 ± 2.1 kcal/mol
Reaction energy: -12.2 ± 0.8 kcal/mol

Reactant: C=CCc1cc(C(N)=O)n[nH]1
Product: NC(=O)C1=NN=C2CCCC21
Barrier: 85.4 ± 0.8 kcal/mol
Reaction energy: 11.2 ± 0.8 kcal/mol


Reactant: NC(=O)c1ccn[nH]1
Product: N=C(O)c1ccn[nH]1
Barrier: 46.5 ± 0.6 kcal/mol
Reaction energy: 12.5 ± 0.6 kcal/mol

Reactant: NC(=O)c1ccn[nH]1
Product: NC(=O)C1C=CN=N1
Barrier: 56.5 ± 0.6 kcal/mol
Reaction energy: 30.1 ± 0.6 kcal/mol

Reactant: NC(=O)c1ccn[nH]1
Product: N=C=O.c1cn[nH]c1
Barrier: 79.4 ± 0.6 kcal/mol
Reaction energy: 19.9 ± 0.6 kcal/mol


Reactant: CS(=O)(=O)c1cc(CC#N)[nH]n1
Product: C=S(=O)(O)c1cc(CC#N)[nH]n1
Barrier: 63.7 ± 0.8 kcal/mol
Reaction energy: 47.1 ± 0.8 kcal/mol

Reactant: CS(=O)(=O)c1cc(CC#N)[nH]n1
Product: CS(=O)(=O)c1cc(CC#N)n[nH]1
Barrier: 85.5 ± 0.8 kcal/mol
Reaction energy: -1.6 ± 0.8 kcal/mol


Reactant: CC(=O)Oc1ccn[nH]1
Product: CC(=O)Oc1cc[nH]n1
Barrier: 49.8 ± 0.6 kcal/mol
Reaction energy: -0.8 ± 0.6 kcal/mol

Reactant: CC(=O)Oc1ccn[nH]1
Product: CC(=O)OC1C=CN=N1
Barrier: 56.1 ± 0.7 kcal/mol
Reaction energy: 29.3 ± 0.6 kcal/mol

Reactant: CC(=O)Oc1ccn[nH]1
Product: C=C=O.O=C1CC=NN1
Barrier: 61.9 ± 0.6 kcal/mol
Reaction energy: 34.2 ± 0.6 kcal/mol

Reactant: CC(=O)Oc1ccn[nH]1
Product: C[C@]1(O)O[C@]12C=CN=N2
Barrier: 65.7 ± 0.7 kcal/mol
Reaction energy: 50.4 ± 0.7 kcal/mol

Reactant: CC(=O)Oc1ccn[nH]1
Product: C=C=O.Oc1ccn[nH]1
Barrier: 67.7 ± 0.6 kcal/mol
Reaction energy: 35.8 ± 0.6 kcal/mol

Reactant: CC(=O)Oc1ccn[nH]1
Product: C=C(O)Oc1ccn[nH]1
Barrier: 77.6 ± 0.6 kcal/mol
Reaction energy: 28.3 ± 0.6 kcal/mol

Reactant: CC(=O)Oc1ccn[nH]1
Product: CC(=O)[OH+]c1cc[n-]n1
Barrier: 81.9 ± 0.6 kcal/mol
Reaction energy: 70.2 ± 0.6 kcal/mol


Reactant: C=Cc1cc(CCO)[nH]n1
Product: C=Cc1cc(CCO)n[nH]1
Barrier: 52.4 ± 0.7 kcal/mol
Reaction energy: -0.4 ± 0.7 kcal/mol

Reactant: C=Cc1cc(CCO)[nH]n1
Product: C=CC1=NNC(=C)C1.C=O
Barrier: 53.5 ± 0.7 kcal/mol
Reaction energy: 47.0 ± 0.7 kcal/mol

Reactant: C=Cc1cc(CCO)[nH]n1
Product: C=CC1=CC(CCO)N=N1
Barrier: 56.0 ± 0.7 kcal/mol
Reaction energy: 30.0 ± 0.7 kcal/mol

Reactant: C=Cc1cc(CCO)[nH]n1
Product: C=C=C1C=C(CCO)NN1
Barrier: 89.5 ± 0.7 kcal/mol
Reaction energy: 50.6 ± 0.7 kcal/mol

Reactant: C=Cc1cc(CCO)[nH]n1
Product: C=Cc1cc(C)[nH]n1.C=O
Barrier: 95.7 ± 0.7 kcal/mol
Reaction energy: 19.8 ± 0.7 kcal/mol

Reactant: C=Cc1cc(CCO)[nH]n1
Product: C/C=C1/C=C(CCO)N=N1
Barrier: 109.9 ± 0.7 kcal/mol
Reaction energy: 19.7 ± 0.7 kcal/mol


Reactant: C=Cc1cc(C2CC2)[nH]n1
Product: C=C/C=C1\CC(C=C)=NN1
Barrier: 81.8 ± 0.7 kcal/mol
Reaction energy: 11.8 ± 0.7 kcal/mol